Calculated reaction energies (gas phase, no zero-point energy; products apart; machine-learned potential, ±0.6 kcal/mol)

CC/C([PH2:1])=[C:2](\CN)[SH:3]>>CCC(=[PH:1])[CH:2](CN)[SH:3]
broken P1-H4, S3-H5; formed C2-H5, S3-H4
reaction energy 1 kcal/mol

CC/[C:1](P)=C(\CN)[SH:2]>>CC[CH:1](P)C(CN)=[S:2]
broken S2-H3; formed C1-H3
reaction energy -2 kcal/mol

CC/C(=C(/S)[CH2:2][NH2:3])[PH2:1]>>CCC(C(S)=[CH2:2])=[PH:1].[NH3:3]
broken P1-H4, C2-N3; formed N3-H4
reaction energy 12 kcal/mol

CC/[C:1](P)=[C:2](/S)C[NH2:3]>>CC[C@@H:1](P)[C@@:2]1(S)C[NH:3]1
broken N3-H4; formed C1-H4, C2-N3
reaction energy 13 kcal/mol

N[CH2:3]/C(S)=C(/P)[CH2:2][CH3:1]>>N/[CH:3]=C(\S)C(P)=[CH2:2].[CH4:1]
broken C1-C2, C3-H4; formed C1-H4
reaction energy 13 kcal/mol

CC/C(P)=[C:1](/[SH:2])[CH2:3]N>>CCC(P)=[C:1]=[CH:3]N.[SH2:2]
broken C1-S2, C3-H4; formed S2-H4
reaction energy 31 kcal/mol